Reactions found by calculation (electronic energies, gas phase; reactants and products apart; closed-shell steps only; from a machine-learned potential, ±3 kJ/mol)

C1CC1N=[C:3]=[CH2:2].O=C1OC([NH2:1])O1 → O=C1OC([NH:1]/[C:3](=N\C2CC2)[CH3:2])O1 (addition): broken N1–H4; formed N1–C3, H4–C2; ΔE -137 kJ/mol; Ea = 221 kJ/mol

C[C:2](C(O)S)=[CH2:1].POCC[CH2:3]S → C[C@H:2]([C@@H](O)S)[CH2:1][C@@H:3](S)CCOP (addition): broken C3–H4; formed C1–C3, C2–H4; ΔE -87 kJ/mol; Ea = 379 kJ/mol

C=C1C(=N)[C@:1]2([CH3:2])C[C@H]1C[O:3]2 → C=C1C(=N)[C:1](=[CH2:2])CC1C[OH:3] (rearrangement): broken C1–O3, C2–H4; formed O3–H4; ΔE 27 kJ/mol; Ea = 283 kJ/mol

C=C1[C@H]2CO[C@:3](C)(C2)[C:1]1=[NH:2] → C=C([C@H]1CO[C@H:3](C)C1)[C:1]#[N:2] (rearrangement): broken C1–C3, N2–H4; formed C3–H4; ΔE -17 kJ/mol; Ea = 386 kJ/mol

C=C1[C@@H]2CO[C@@:2]([CH3:3])(C2)[C:1]1=N → C=C(C1CO[C:2](=[CH2:3])C1)[CH:1]=N (rearrangement): broken C1–C2, C3–H4; formed C1–H4; ΔE 42 kJ/mol; Ea = 413 kJ/mol

COn1[nH]o[nH][cH:4][n:3]1.N[CH:2]=C=[CH2:1] → CON1NON[C@@H:4]([C@@H:2](N)C#[CH:1])[NH:3]1 (addition): broken C1–H5; formed C2–C4, H5–N3; ΔE -46 kJ/mol; Ea = 177 kJ/mol

C=[C:1]=[CH:2]N.COn1[nH]o[nH:4]c[n:3]1 → C=[C:1]([CH2:2]N)[n:3]1c[n:4]o[nH]n1OC (addition): broken N4–H5; formed C1–N3, C2–H5; ΔE -129 kJ/mol; Ea = 184 kJ/mol

COn1[nH]o[nH][cH:4][n:3]1.N[CH:2]=C=[CH2:1] → CON1NON[CH2:4][N:3]1[CH:2](N)C#[CH:1] (addition): broken C1–H5; formed C2–N3, H5–C4; ΔE -36 kJ/mol; Ea = 194 kJ/mol

CC/[CH:3]=[CH:4]/ON.NC(=[CH:1]N)[NH2:2] → CC[CH2:3][C@H:4](ON)[C@H:1](N)C(N)=[NH:2] (addition): broken N2–H5; formed C1–C4, H5–C3; ΔE -134 kJ/mol; Ea = 115 kJ/mol

CC/[CH:3]=[CH:4]/ON.NC(=[CH:1]N)[NH2:2] → CC[C@H:3]([C@H:1](N)C(N)=[NH:2])[CH2:4]ON (addition): broken N2–H5; formed C1–C3, H5–C4; ΔE -129 kJ/mol; Ea = 147 kJ/mol

CC(O)[CH:1]=C=[N:2][C:3](C)(C)[CH3:4] → CC(O)[CH2:1]C#[N:2].C[C:3](C)=[CH2:4] (fragmentation): broken N2–C3, C4–H5; formed C1–H5; ΔE -24 kJ/mol; Ea = 162 kJ/mol

CC(C)(C)[N:4]=C=[CH:3][CH:1](C)[OH:2] → CC(C)(C)[NH:4]C#[CH:3].C[CH:1]=[O:2] (loss of acetaldehyde): broken C1–C3, O2–H5; formed N4–H5; ΔE 122 kJ/mol; Ea = 192 kJ/mol

CC(C)(C)N=C=[CH:3][CH:1](C)[OH:2] → CC(C)(C)N=C=[CH2:3].C[CH:1]=[O:2] (loss of acetaldehyde): broken C1–C3, O2–H4; formed C3–H4; ΔE 59 kJ/mol; Ea = 250 kJ/mol

CC(C=[C:2]=[N:3]C(C)(C)C)[OH:1] → CC1C=[C:2]([NH:3]C(C)(C)C)[O:1]1 (rearrangement): broken O1–H4; formed O1–C2, N3–H4; ΔE 20 kJ/mol; Ea = 310 kJ/mol

CC(O)[CH:1]=C=[N:2]C(C)(C)C → CC(O)[C:1]#C[NH:2]C(C)(C)C (rearrangement): broken C1–H3; formed N2–H3; ΔE 58 kJ/mol; Ea = 368 kJ/mol

CC(C)(C)N=C=C[CH:2]([CH3:1])[OH:3] → CC(C)(C)N=C=C[CH:2]=[O:3].[CH4:1] (loss of methane): broken C1–C2, O3–H4; formed C1–H4; ΔE 19 kJ/mol; Ea = 368 kJ/mol

CO/[C:2](Br)=[CH:3]/O.CSC(C)[CH3:1] → CO[C@H:2](Br)[C@@H:3](O)[CH2:1][C@@H](C)SC (addition): broken C1–H4; formed C1–C3, H4–C2; ΔE -114 kJ/mol; Ea = 392 kJ/mol

C=[C:1]1C(C=O)=C(F)[S:2]1 → C=[C:1]=C(C=O)C(F)=[S:2] (ring opening): broken C1–S2; ΔE 22 kJ/mol; Ea = 121 kJ/mol

C=[C:1]1C(C=[O:3])=C(F)[S:2]1 → C=[C:1]1C(C(F)=[S:2])=C[O:3]1 ([1,5] shift of a group): broken C1–S2; formed C1–O3; ΔE 55 kJ/mol; Ea = 183 kJ/mol

FC1=C(C=[O:2])C(=[CH2:1])S1 → F[C-]1[S+]=C2C1=C[O:2][CH2:1]2 (ring closure (ring of 5)): formed C1–O2; ΔE 226 kJ/mol; Ea = 270 kJ/mol